Calculated start, saddle point and product (electronic energies, gas phase; ±0.6 kcal/mol)

CC1=CC(=O)CCNC1C → C/C=C(\C)CC(=O)CC=N

Start (Å)
C -1.5 0.4 1.9
C -0.9 -0.1 0.6
C -1.1 -1.4 0.2
C -0.5 -2.0 -1.0
O -1.0 -3.0 -1.5
C 0.9 -1.5 -1.4
C 1.8 -0.9 -0.4
N 1.4 0.5 -0.0
C -0.0 0.8 -0.2
C -0.2 2.3 0.1
H -0.7 0.8 2.5
H -2.0 -0.3 2.4
H -2.2 1.3 1.7
H -1.7 -2.0 0.8
H 1.4 -2.4 -1.8
H 0.8 -0.9 -2.3
H 1.7 -1.5 0.5
H 2.8 -0.9 -0.7
H 2.0 1.1 -0.6
H -0.3 0.7 -1.3
H 0.4 2.9 -0.6
H 0.1 2.5 1.1
H -1.2 2.6 -0.1

Saddle point (Å), 63 kcal/mol above the start
C -1.2 0.3 2.0
C -0.9 -0.0 0.6
C -0.6 -1.4 0.3
C -0.3 -1.7 -1.2
O -1.2 -2.2 -1.9
C 1.2 -1.6 -1.5
C 1.7 -0.8 -0.3
N 1.6 0.5 -0.4
C -0.5 1.0 -0.3
C -0.5 2.4 0.1
H -0.3 0.6 2.6
H -1.6 -0.6 2.6
H -2.0 1.1 2.1
H -1.0 -2.2 0.9
H 1.6 -2.6 -1.5
H 1.3 -1.2 -2.5
H 0.8 -1.2 0.5
H 2.6 -1.2 0.2
H 1.4 0.8 -1.3
H -0.6 0.7 -1.3
H 0.2 3.0 -0.6
H -0.2 2.6 1.1
H -1.5 2.8 -0.0

Product (Å), +9 kcal/mol from the start
C -0.6 0.6 1.9
C -0.8 0.1 0.6
C -0.5 -1.4 0.5
C 0.0 -1.8 -0.9
O -0.6 -2.6 -1.6
C 1.4 -1.3 -1.3
C 2.3 -1.0 -0.1
N 2.6 0.2 0.4
C -1.2 0.8 -0.5
C -1.5 2.2 -0.6
H 0.4 0.6 2.2
H -1.2 0.1 2.6
H -0.9 1.7 2.0
H -1.4 -2.0 0.7
H 1.8 -2.0 -2.0
H 1.2 -0.3 -1.8
H 0.2 -1.7 1.2
H 2.8 -1.9 0.4
H 2.1 0.9 -0.2
H -1.3 0.2 -1.5
H -1.0 2.7 -1.4
H -1.3 2.7 0.3
H -2.6 2.3 -0.8

Bond lengths, start to saddle to product (Å; atoms in order): C7–H17 1.09, 1.33, 2.60; N8–C9 1.46, 2.14, 3.96; C3–H17 2.78, 1.42, 1.09


C=COC(/C=C\Br)CCl → O=CCC(Br)/C=C/CCl ([3,3] sigmatropic shift)

Start (Å)
C 0.5 -1.6 1.6
C -0.1 -0.5 1.3
C 0.5 0.5 0.3
O -0.4 0.7 -0.8
C -0.5 -0.4 -1.6
C -1.4 -0.4 -2.6
Br 2.1 -2.3 1.1
C 0.7 1.9 0.9
Cl -0.7 2.6 1.6
H -0.0 -2.3 2.3
H -1.1 -0.2 1.7
H 1.5 0.1 -0.1
H 0.2 -1.2 -1.4
H -1.4 -1.3 -3.3
H -2.1 0.4 -2.8
H 1.1 2.6 0.1
H 1.5 1.8 1.7

Saddle point (Å), 31 kcal/mol above the start
C -0.2 -1.6 0.6
C -0.2 -0.2 1.1
C 0.7 0.7 0.6
O 0.1 0.8 -1.2
C 0.0 -0.3 -1.7
C -1.0 -1.2 -1.5
Br 1.4 -2.5 0.3
C 0.7 2.1 1.0
Cl -0.9 2.7 1.4
H -1.0 -2.2 0.9
H -1.2 0.1 1.4
H 1.7 0.3 0.3
H 0.9 -0.7 -2.3
H -1.1 -2.1 -1.9
H -1.9 -0.7 -1.0
H 1.0 2.7 0.1
H 1.3 2.3 1.8

Product (Å), -17 kcal/mol from the start
C -0.3 -1.3 0.0
C -0.2 -0.0 0.7
C 0.9 0.6 1.1
O -1.0 0.5 -2.9
C -0.4 -0.3 -2.3
C -1.0 -1.2 -1.3
Br 1.4 -2.3 -0.2
C 1.0 1.9 1.7
Cl -0.6 2.7 2.0
H -0.9 -2.0 0.7
H -1.1 0.5 0.9
H 1.9 0.1 0.9
H 0.7 -0.3 -2.3
H -1.1 -2.2 -1.8
H -2.1 -0.9 -1.1
H 1.6 2.6 1.1
H 1.5 1.9 2.7

Changing bonds at start, saddle and product (Å; atoms numbered as listed): C3–O4 1.42, 1.90, 4.47; C1–C6 4.80, 2.30, 1.53


C=COC(C#CC)/C=C/C1CC1 → CC(=C=C/C=C/C1CC1)CC=O ([3,3] sigmatropic shift)

Start (Å)
C -1.8 -0.5 0.8
C -0.7 -0.3 0.0
C -0.6 0.8 -1.0
O -0.6 0.2 -2.4
C 0.6 -0.5 -2.7
C 0.6 -1.4 -3.6
C -1.9 -1.5 1.9
C -0.7 -2.0 2.6
C -1.6 -1.1 3.3
C 0.5 1.7 -0.8
C 1.5 2.4 -0.7
C 2.6 3.3 -0.4
H -2.6 0.2 0.6
H 0.2 -0.9 0.2
H -1.5 1.3 -1.0
H 1.4 -0.2 -2.1
H -0.3 -1.7 -4.2
H 1.5 -1.9 -3.9
H -2.7 -2.1 1.8
H 0.3 -1.7 2.3
H -0.7 -3.1 2.9
H -1.2 -0.1 3.4
H -2.2 -1.4 4.1
H 3.5 2.7 -0.3
H 2.5 3.9 0.5
H 2.7 3.9 -1.3

Saddle point (Å), 27 kcal/mol above the start
C -1.9 -0.5 1.1
C -0.7 -0.2 0.5
C -0.7 0.6 -0.7
O -0.7 -0.6 -2.1
C 0.5 -0.8 -2.5
C 1.2 0.1 -3.3
C -2.0 -1.3 2.3
C -0.9 -1.7 3.2
C -1.9 -0.7 3.7
C 0.5 1.4 -0.9
C 1.5 1.6 -1.6
C 2.7 2.2 -2.0
H -2.8 -0.1 0.7
H 0.2 -0.6 0.9
H -1.6 1.1 -1.0
H 1.1 -1.7 -2.1
H 0.6 0.9 -3.8
H 2.2 -0.1 -3.7
H -2.8 -2.1 2.3
H 0.1 -1.3 3.0
H -0.8 -2.7 3.7
H -1.6 0.3 3.7
H -2.6 -1.0 4.5
H 3.6 1.5 -2.0
H 2.9 3.0 -1.3
H 2.7 2.6 -3.0

Product (Å), -23 kcal/mol from the start
C -1.7 -0.2 1.6
C -0.7 -0.1 0.7
C -0.8 0.7 -0.5
O -0.6 -1.6 -4.2
C 0.1 -1.2 -3.3
C 1.1 -0.1 -3.4
C -1.7 -0.9 2.9
C -0.3 -1.3 3.5
C -1.2 -0.3 4.2
C 0.1 0.8 -1.4
C 1.1 0.9 -2.3
C 2.1 1.9 -2.2
H -2.7 0.4 1.5
H 0.2 -0.6 0.9
H -1.8 1.3 -0.6
H 0.2 -1.8 -2.3
H 1.0 0.4 -4.4
H 2.1 -0.5 -3.4
H -2.5 -1.6 3.0
H 0.6 -1.0 3.0
H -0.3 -2.3 4.0
H -0.9 0.8 4.1
H -1.7 -0.5 5.1
H 3.1 1.5 -2.2
H 2.0 2.6 -1.4
H 2.1 2.5 -3.2

Bond lengths, start to saddle to product (Å; atoms in order): C3–O4 1.43, 1.89, 4.34; C6–C11 4.93, 2.25, 1.51